[1,2] shift of a group, calculated (gas phase, no zero-point energy; closed-shell steps only)

(barrier, reaction energy; eV)
CCC(Br)(CS)SO>>CC[C-](CS)[S+](O)Br  1.20 ± 0.02  0.56 ± 0.03
CC1CNOC(C)(C)C1>>CC1C[NH+]([O-])C(C)(C)C1  2.65 ± 0.09  0.71 ± 0.03
C=CB(N)C(C)(N)C(C)=C=N>>C=C[B-](N)(C(C)=[NH2+])C(C)=C=N  1.16 ± 0.03  0.79 ± 0.03
CC(=N)BN(C)/C(C)=C/CO>>C[C]NBN(C)/C(C)=C/CO  2.93 ± 0.09  0.93 ± 0.03
C=C[C@](C)(O)[C@@]1(Br)CSS1>>C=CC(C)(O)C1(Br)CS1=S  1.74 ± 0.09  0.70 ± 0.03
C[C@]12CC=C(O1)[C@@H]2N>>C[C@]12C[C@H]([C]O1)[C@@H]2N  0.22 ± 0.02  -1.15 ± 0.02
CC[Si@H](C)[C@](N)(F)N=S>>CC[SiH](C)/[N+]([S-])=C(/N)F  0.33 ± 0.09  -1.84 ± 0.09